Lowest calculated barriers found (electronic energies, gas phase; relative to separate molecules; products apart, ions in contact; closed-shell steps only; from a machine-learned potential)

Reactions of C/C=C\C(=N)S.C=C(C)N1C=C1
→ C/C=C\C(=N)[S-].C=C(C)[NH+]1C=C1: barrier 0.4 ± 0.8 kcal/mol   reaction energy -0.6 ± 0.8 kcal/mol


Reactions of B[C@@]12COC[C@@H]1N2
→ BC1COCC1=N: barrier 34.4 ± 0.5 kcal/mol   reaction energy -11.3 ± 0.5 kcal/mol
→ [BH2-]1[NH2+]C2COC=C12: barrier 48.8 ± 0.5 kcal/mol   reaction energy -9.9 ± 0.5 kcal/mol
→ B=CCOCC=N: barrier 54.7 ± 0.5 kcal/mol   reaction energy 24.7 ± 0.5 kcal/mol
→ B=C1COCCN1: barrier 65.2 ± 0.5 kcal/mol   reaction energy 23.1 ± 0.5 kcal/mol
→ [BH2-]1C2COCC=[N+]12: barrier 68.8 ± 0.5 kcal/mol   reaction energy -8.6 ± 0.5 kcal/mol
→ N[C@@]12[BH2-][C@@H]1C=[O+]C2: barrier 77.0 ± 0.5 kcal/mol   reaction energy -9.8 ± 0.5 kcal/mol
→ BC1=NC1COC: barrier 116.0 ± 0.5 kcal/mol   reaction energy 25.9 ± 0.5 kcal/mol


Reactions of CC(O)CCC(=O)N=O
→ C[C@@H]1CC[C@@](O)(N=O)O1: barrier 36.1 ± 2.1 kcal/mol   reaction energy -11.1 ± 2.1 kcal/mol
→ CC(O)C/C=C(\[O-])[NH+]=O: barrier 49.0 ± 2.1 kcal/mol   reaction energy 16.1 ± 2.1 kcal/mol
→ CC(O)C/C=C(/[O-])[NH+]=O: barrier 51.1 ± 2.1 kcal/mol   reaction energy 22.5 ± 2.1 kcal/mol
→ C/C=C/CC(=O)N=O.O: barrier 69.5 ± 2.1 kcal/mol   reaction energy 15.2 ± 2.1 kcal/mol
→ C=CCCC(=O)N=O.O: barrier 71.6 ± 2.1 kcal/mol   reaction energy 16.8 ± 2.1 kcal/mol
→ O=N[C@@]1(O)CC[C@@H](O)C1: barrier 78.9 ± 2.1 kcal/mol   reaction energy -5.5 ± 2.1 kcal/mol
→ C.O=CCCC(=O)N=O: barrier 92.5 ± 2.1 kcal/mol   reaction energy 13.0 ± 2.1 kcal/mol
→ CC=O.CCC(=O)N=O: barrier 93.7 ± 2.1 kcal/mol   reaction energy 14.5 ± 2.1 kcal/mol


Reactions of C[C@@H]1OC(=O)[C@]12NCO2
→ C=N.CC1OC(=O)C1=O: barrier 38.9 ± 0.6 kcal/mol   reaction energy 4.9 ± 0.6 kcal/mol
→ C/C=C1\NCO1.O=C=O: barrier 42.2 ± 0.6 kcal/mol   reaction energy -16.2 ± 0.6 kcal/mol
→ C=O.CC1OC(=O)C1=N: barrier 43.3 ± 0.7 kcal/mol   reaction energy 5.1 ± 0.6 kcal/mol


Reactions of OB(O)C(O)S
→ O.OB(O)C=S: barrier 37.0 ± 0.4 kcal/mol   reaction energy 12.7 ± 0.4 kcal/mol
→ OB(S)C(O)O: barrier 44.6 ± 0.4 kcal/mol   reaction energy 18.2 ± 0.4 kcal/mol
→ O.OB1SC1O: barrier 49.8 ± 0.5 kcal/mol   reaction energy 44.3 ± 0.4 kcal/mol
→ O=CB(O)O.S: barrier 49.8 ± 0.4 kcal/mol   reaction energy 14.8 ± 0.4 kcal/mol


Reactions of C=C(C)CC(=N)OCC(C)(C)C
→ C=C(C)C.CC(C)(C)COC#N: barrier 56.5 ± 0.9 kcal/mol   reaction energy 27.0 ± 0.8 kcal/mol
→ C=C(C)CC#N.CC(C)(C)CO: barrier 66.9 ± 0.8 kcal/mol   reaction energy 13.2 ± 0.8 kcal/mol
→ C=C(C)C=C=N.CC(C)(C)CO: barrier 87.2 ± 0.9 kcal/mol   reaction energy 35.8 ± 0.8 kcal/mol